Lowest calculated barriers found (gas phase, no zero-point energy; reactants and products apart; from a machine-learned potential, ±0.03 eV)

reaction, barrier, reaction energy (eV)
CC(N)SCO.O=C(P)C1=NC1=S>>CC(N)SCOC(=S)C(=N)C(=O)P,1.06,-1.98
CC(N)SCO.O=C(P)C1=NC1=S>>CC(N)SC=O.O/C(P)=C1\NC1=S,1.35,-0.27
CC(N)SCO.O=C(P)C1=NC1=S>>C[C@@H](N)SCO[C@](O)(P)C1=NC1=S,1.63,-0.80
COC#CN1[C]C=C(O)C1>>C=C(O)C=C=NC#COC,1.25,-0.55
COC#CN1[C]C=C(O)C1>>COC#CN1[C@@H]2C(O)=C[C@@H]21,3.37,+0.91
COC#CN1[C]C=C(O)C1>>COC#CN1C=C=C(O)C1,3.57,+0.34
BCOP.C/N=C(\F)CF>>BCOPC(F)(CF)NC,1.57,-0.82
BCOP.C/N=C(\F)CF>>BCOPN(C)C(F)CF,1.62,-1.30
BCOP.C/N=C(\F)CF>>C/N=C(/C)F.FBCOP,1.74,-2.54
BCOP.C/N=C(\F)CF>>BCOPF.C/N=C/CF,2.03,-1.04
CC(C)/N=N\C(Cl)=C=O>>CC(C)=N/N=C(/Cl)C=O,0.72,-1.14
CC(C)/N=N\C(Cl)=C=O>>CC(C)=[N+]=[N-].O=C=CCl,1.66,+0.44
CC(C)/N=N\C(Cl)=C=O>>C/C=N/N=C(/Cl)C(C)=O,1.88,-1.24
CC(C)/N=N\C(Cl)=C=O>>C=CC.N#[N+]/C(Cl)=C/[O-],2.09,+0.15
CC(C)/N=N\C(Cl)=C=O>>C/C=N\N=C(\Cl)C(C)=O,2.09,-1.17
CC(C)/N=N\C(Cl)=C=O>>CC1CC(=O)C(Cl)=NN1,2.98,-1.92